Isomers by computed energy, kJ/mol (gas phase, electronic energies; best shapes found; machine-learned potential)

isomer,energy
O=C1NC=CC1O,0
O=C1N=CCC1O,17 ± 2
C=CNC(=O)C=O,24 ± 2
OC1=C(O)N=CC1,62 ± 2
C/C=N\C(=O)C=O,68 ± 2
O=C1N[C@H]2C[C@@H]1O2,110 ± 2
O[C@]12N=CC[C@H]1O2,113 ± 2

---

isomer,energy
O=CB1NC(=O)NC1CO,0
NC(CO)B(C=O)N=C=O,105 ± 3
O=CB1N=C(O)NC1CO,106 ± 3

---

isomer,energy
O=C(S)C1(F)CC1,0
CCC1(F)SC1=O,3 ± 2
OC(=S)C1(F)CC1,16 ± 2
FC1=C(S)OCC1,37 ± 2

---

isomer,energy
CBOC(C)=N,0
CC1NCBO1,9 ± 2
CC1=[NH+]C[BH2-]O1,47 ± 2
BOC1(C)CN1,147 ± 2
C=C1[NH2+]C[BH2-]O1,182 ± 2

---

isomer,energy
BC=C1CCCC1,0
BCC(=C)CC=C,73 ± 2
B[C@@]12CC[C@@H](C1)C2,73 ± 2

---

isomer,energy
CC(C)(O)C(=O)C(O)F,0
CC(C)(O)/C(O)=C(/O)F,78 ± 3
CC(C)(O)[C@]1(O)O[C@H]1F,81 ± 3

---

isomer,energy
CCC(=S)N(O)C(C)=O,0
C=C(O)N(O)C(=S)CC,85 ± 3
CCC(=S)/[N+]([O-])=C(/C)O,97 ± 3

---

isomer,energy
O=C=CC(=O)CO,0
O=C=C=C(O)CO,86 ± 1
O=C(O)C1=C(O)C1,108 ± 1
OC1=C=C(O)OC1,137 ± 1
OC#CC1(O)CO1,253 ± 1

---

isomer,energy
BOC(C)C=C,0
BOCCC=C,11 ± 2
[BH3-][O+]1CC1C=C,256 ± 2

---

isomer,energy
CC1=N[SiH2][SiH2]C(=O)C1O,0
C=C1N[SiH2][SiH2]C(=O)C1O,6 ± 3
C=C(C=O)N[SiH2][SiH2]C=O,41 ± 3
CC1=[NH+][SiH-][SiH2]C(=O)C1O,75 ± 3
C=C=N[SiH2][SiH2]C(=O)CO,93 ± 3
C=C(N[SiH2]O)C1OC1=[SiH2],104 ± 3
C=C1N[SiH2][SiH2][C@]2(O)O[C@@H]12,138 ± 3